Computed reactions, easiest found (gas phase, electronic energies; products apart; closed-shell steps only)

{"reactant": "B[C@H]1CC[C@]1(C)C(=C=C)CCl", "reactions_ev": [{"product": "B[C@H]1C[C@@]2(C)[C@@H]1[C@]2(C=C)CCl", "barrier": 2.24, "reaction_energy": -0.16, "error": 0.04}]}
{"reactant": "CC(=O)OC#CC1=CC1", "reactions_ev": [{"product": "C=C=O.O=C=CC1=CC1", "barrier": 1.78, "reaction_energy": 0.05, "error": 0.02, "type": "loss of ketene"}, {"product": "CC(=O)OC=C=C1C=C1", "barrier": 3.24, "reaction_energy": -0.18, "error": 0.02, "type": "[1,5] hydrogen shift"}]}
{"reactant": "C=C(C)CC(=[NH2+])O", "reactions_ev": [{"product": "C=C(C)CC(=N)[OH2+]", "barrier": 2.75, "reaction_energy": 1.96, "error": 0.02, "type": "[1,3] hydrogen shift"}, {"product": "C=C(C)[NH2+]C(=C)O", "barrier": 3.57, "reaction_energy": 1.28, "error": 0.02, "type": "[1,3] shift of a group"}]}